Lowest calculated barriers found (electronic energies, gas phase; products apart; from a machine-learned potential, ±0.6 kcal/mol)

product, barrier, reaction energy (kcal/mol)

Reactions of CC(C)(C)NC(=O)O
CC(C)(C)N.O=C=O	41.6	4.3
CC(C)(C)N=C(O)O	52.6	21.4
CC(C)(C)N=C=O.O	57.2	21.3
C=C(C)C.N=C(O)O	61.4	38.5
CC(C)(C)OC(=N)O	76.3	22.0
C.CC(C)=NC(=O)O	97.8	22.9
CC1(C)CC(=O)N1.O	98.9	29.6